Computed reactions, easiest found (gas phase, no zero-point energy; products apart; ±0.5 kcal/mol)

reactant: CC1(C)C=C=NCC1
product: C=C.CC(C)=CC#N
reaction energy: -19.6 kcal/mol
barrier: 22.3 kcal/mol

reactant: CC1(C)C=C=NCC1
product: C#CN=C.C=C(C)C
reaction energy: 26.2 kcal/mol
barrier: 50.2 kcal/mol

reactant: CC1(C)C=C=NCC1
product: C#CNCCC(=C)C
reaction energy: 5.4 kcal/mol
barrier: 55.9 kcal/mol

reactant: CC[C@@H]1[C@@H](C)C1(O)O
product: CC[C@H]1C(=O)[C@@H]1C.O
reaction energy: 20.1 kcal/mol
barrier: 51.8 kcal/mol

reactant: CC[C@@H]1[C@@H](C)C1(O)O
product: CCCC(C)C(=O)O
reaction energy: -35.6 kcal/mol
barrier: 57.6 kcal/mol

reactant: CC[C@@H]1[C@@H](C)C1(O)O
product: CCC1C(C)=C1O.O
reaction energy: 39.9 kcal/mol
barrier: 84.7 kcal/mol